Calculated reactions (gas phase, no zero-point energy)

Reactions of CO[C@H](Br)[C@@H]1CON1[C@@H](N)F
→ CO[C@H](Br)[C@@H]1CON1C=N.F: barrier 137 ± 3 kJ/mol
→ C=O.CO[C@H](Br)/C=N/[C@@H](N)F: barrier 157 ± 9 kJ/mol
→ C=O.CO[C@H](Br)/C=N\[C@@H](N)F: barrier 175 ± 9 kJ/mol
→ Br.CO/C=C1\CON1C(N)F: barrier 192 ± 3 kJ/mol
→ CO[C@H](Br)[C@@H]1CON1.N=CF: barrier 221 ± 3 kJ/mol


Reactions of C=CC(F)/C(C)=C(\N)CC
→ C=C/C=C(\C)C(=N)CC.F: barrier 90 ± 3 kJ/mol
→ CCC(=N)[C@]1(C)[C@H](C)[C@H]1F: barrier 149 ± 3 kJ/mol
→ CCC1=C(C)[C@H](F)[C@@H](C)N1: barrier 228 ± 3 kJ/mol
→ C=C=C/C(C)=C(\N)CC.F: barrier 315 ± 3 kJ/mol
→ C.C=CC(F)C(=C)C(=C)N: barrier 339 ± 9 kJ/mol